Calculated barriers (electronic energies, gas phase; relative to the pair in contact; from a machine-learned potential, ±0.6 kcal/mol)

reaction, barrier (kcal/mol)
O=CCCBr.[CH2-]C#N>>C=CC=O.CC#N.[Br-],5.6
O=CCCBr.[CH2-]C#N>>N#CCCCC=O.[Br-],7.9
O=CCCBr.[CH2-]C#N>>CC#N.O=CC[CH-]Br,19.0